Reactions found by calculation (gas phase, no zero-point energy; products apart; closed-shell steps only)

reactant: F[C@@H]1C[C@H:1]2[S:2][C@@H:3]12
product: FC1C[CH:1]=[C:3]1[SH:2]
bonds: broken C1–S2, C3–H4; formed S2–H4
barrier: 55.1 ± 2.0 kcal/mol
reaction energy: +1.1 ± 0.4 kcal/mol

reactant: F[C@@H]1C[C@H:1]2[S:2][C@@H:3]12
product: FC1C[C:1]([SH:2])=[CH:3]1
bonds: broken C1–H4, S2–C3; formed S2–H4
barrier: 55.8 ± 2.0 kcal/mol
reaction energy: +0.3 ± 0.4 kcal/mol

reactant: F[C@H]1[C@H]2[C@@H:2]([CH2:1]1)[S:3]2
product: F[C@H]1[C@H]([SH:3])[CH:2]=[CH:1]1
bonds: broken C1–H4, C2–S3; formed S3–H4
barrier: 61.9 ± 0.4 kcal/mol
reaction energy: +3.9 ± 0.4 kcal/mol

reactant: F[C@@H:1]1C[C@H]2[S:2][C@H:3]21
product: F[C:1]1=[CH:3]C([SH:2])C1
bonds: broken C1–H4, S2–C3; formed S2–H4
barrier: 64.5 ± 2.0 kcal/mol
reaction energy: +2.7 ± 0.4 kcal/mol

reactant: S1[C@@H]2[C@H]1[CH2:3][C@H:2]2[F:1]
product: S1[C@@H]2[C@H]1[CH:3]=[CH:2]2.[FH:1]
bonds: broken F1–C2, C3–H4; formed F1–H4
barrier: 67.1 ± 0.4 kcal/mol
reaction energy: +27.8 ± 0.4 kcal/mol